Calculated reactions, lowest barriers found (electronic energies, gas phase; products apart; closed-shell steps only; from a machine-learned potential, ±0.5 kcal/mol)

C=C1OC1(C)N

| product | barrier (kcal/mol) | reaction energy (kcal/mol) |
|---|---|---|
| C=C([O-])C(C)=[NH2+] | 8.6 | -6.3 |
| C=C(N)C(C)=O | 65.1 | -30.6 |
| C#CC(C)(N)O | 77.2 | 2.0 |

---

C=C(CCl)CCN=O

| product | barrier (kcal/mol) | reaction energy (kcal/mol) |
|---|---|---|
| C=NOCC(=C)CCl | 35.0 | -3.8 |
| Cl/C=C1/CCNOC1 | 37.6 | -12.5 |
| CC1(CCl)CC=NO1 | 50.4 | -31.6 |

---

C/C=C(/[C@@H](F)S)[C@H](C)N

| product | barrier (kcal/mol) | reaction energy (kcal/mol) |
|---|---|---|
| C/C=C(/C=S)C(C)N.F | 44.4 | 6.4 |
| CC[C@]1([C@H](C)N)S[C@@H]1F | 50.1 | -4.8 |
| CC[C@]1([C@@H](F)S)N[C@H]1C | 79.4 | 9.1 |
| C.C=C/C(=C\N)C(F)S | 82.0 | 14.6 |

---

C=C1C[C@H](O)C[C@@]1(C)C#CCl

| product | barrier (kcal/mol) | reaction energy (kcal/mol) |
|---|---|---|
| C=C(C)C(C)(C#CCl)CC=O | 50.4 | 7.5 |
| C=C1C[C@H](O)C[C@]12C(C)=C2Cl | 65.7 | 5.4 |
| C=C1C=CCC1(C)C#CCl.O | 68.1 | 7.6 |
| C=C1CC=CC1(C)C#CCl.O | 68.8 | 12.5 |

---

C=CCC#CSC

| product | barrier (kcal/mol) | reaction energy (kcal/mol) |
|---|---|---|
| CS[C][C@@]12C[C@@H]1C2 | 60.0 | 45.0 |
| C=C/C=C\[C]SC | 62.5 | 23.1 |
| C=CCC(C)=C=S | 67.3 | -14.2 |
| C=CC/C=[C-]/[S+]=C | 70.2 | 37.7 |
| C#C.C=C=CSC | 71.8 | 38.4 |
| C[S+]1[C-]2CC=CC21 | 75.7 | 24.4 |
| C=CC=C=CSC | 85.0 | -4.8 |

---

C=C[C@]1(O)CCO[C@@]1(C)O

| product | barrier (kcal/mol) | reaction energy (kcal/mol) |
|---|---|---|
| C=CC(O)(CCO)C(C)=O | 39.6 | 4.0 |
| C.C=CC1(O)CCOC1=O | 82.8 | 2.3 |
| C=CC(=O)C(C)(O)OCC | 87.0 | 6.5 |
| C=C.CC1(O)OCCC1=O | 89.5 | 16.8 |